Calculated reaction path (electronic energies, gas phase; ±3 kJ/mol)

C[C@@H]1CCCO[C@]1(C)NN → C/C(=[NH+]\[NH-])C(C)CCCO

26
reactant, positions in Å
C -0.87 -2.09 0.37
C -0.69 -0.71 -0.25
C -0.01 -0.78 -1.61
C -0.08 0.58 -2.31
C -0.08 1.69 -1.26
O 0.69 1.31 -0.14
C 0.07 0.28 0.67
C -0.85 0.93 1.68
N 1.14 -0.42 1.34
N 1.95 0.50 2.08
H -1.55 -2.68 -0.24
H 0.08 -2.62 0.43
H -1.27 -2.03 1.38
H -1.69 -0.28 -0.40
H -0.48 -1.55 -2.22
H 1.03 -1.08 -1.49
H -0.99 0.66 -2.91
H 0.76 0.70 -2.99
H 0.38 2.61 -1.64
H -1.10 1.94 -0.95
H -1.57 1.56 1.17
H -0.27 1.53 2.38
H -1.40 0.16 2.23
H 1.70 -0.87 0.62
H 2.53 -0.05 2.70
H 2.55 1.03 1.46

26
transition state, 198 kJ/mol above the reactant
C -0.90 -2.39 0.26
C -0.78 -0.91 -0.13
C 0.05 -0.74 -1.41
C -0.00 0.63 -2.10
C 0.38 1.84 -1.21
O 1.42 1.58 -0.37
C -0.20 -0.11 1.00
C -0.99 0.93 1.70
N 1.02 -0.35 1.37
N 1.73 0.69 1.96
H -1.40 -2.94 -0.53
H 0.09 -2.83 0.41
H -1.46 -2.52 1.19
H -1.79 -0.52 -0.30
H -0.29 -1.50 -2.12
H 1.09 -0.97 -1.19
H -1.00 0.79 -2.52
H 0.69 0.57 -2.94
H 0.59 2.67 -1.91
H -0.54 2.17 -0.69
H -1.08 1.81 1.06
H -0.52 1.22 2.63
H -2.00 0.54 1.87
H 1.54 -1.02 0.82
H 2.66 0.35 2.15
H 1.71 1.36 1.08

26
product, 88 kJ/mol relative to the reactant
C -1.12 -2.25 0.45
C -0.83 -0.82 -0.05
C 0.11 -0.88 -1.26
C 0.14 0.36 -2.15
C 0.80 1.59 -1.57
O 2.14 1.25 -1.21
C -0.38 0.03 1.11
C -1.30 0.43 2.20
N 0.87 0.40 1.24
N 1.34 1.12 2.25
H -1.59 -2.84 -0.33
H -0.19 -2.74 0.74
H -1.78 -2.24 1.32
H -1.78 -0.40 -0.39
H -0.23 -1.71 -1.87
H 1.12 -1.15 -0.95
H -0.88 0.62 -2.45
H 0.68 0.10 -3.07
H 0.80 2.39 -2.32
H 0.25 1.95 -0.70
H -1.28 1.52 2.32
H -0.98 0.02 3.15
H -2.32 0.10 1.98
H 1.50 0.19 0.47
H 2.33 1.25 2.04
H 2.56 2.04 -0.87

Bond lengths, start to saddle to product (Å; atoms in order): O6-C7 1.45, 2.71, 3.63; N10-H26 1.01, 1.10, 3.47; O6-H26 2.46, 1.49, 0.96


CC(C)(C)C(N)(F)CCl → CC(C)(C)C(=N)CCl.F (loss of hydrogen fluoride)

22
reactant, positions in Å
C 1.37 -1.11 0.08
C 0.24 -0.25 -0.49
C -0.59 -1.13 -1.45
C 0.84 0.90 -1.29
C -0.69 0.30 0.61
N -1.14 -0.71 1.48
F -1.80 0.89 -0.08
C -0.22 1.51 1.41
Cl 1.19 1.24 2.45
H 2.04 -0.53 0.71
H 0.98 -1.94 0.67
H 1.95 -1.52 -0.75
H 0.08 -1.52 -2.22
H -1.38 -0.56 -1.92
H -1.02 -1.99 -0.94
H 1.40 0.50 -2.14
H 0.07 1.56 -1.69
H 1.53 1.49 -0.69
H -1.55 -1.49 0.99
H -1.81 -0.36 2.16
H -1.03 1.83 2.05
H 0.03 2.32 0.73

22
transition state, 164 kJ/mol above the reactant
C 1.44 -1.29 0.11
C 0.37 -0.33 -0.43
C -0.56 -1.08 -1.40
C 1.03 0.83 -1.18
C -0.47 0.18 0.72
N -1.33 -0.59 1.30
F -2.52 1.23 0.39
C -0.28 1.54 1.31
Cl 1.30 1.50 2.20
H 2.15 -0.78 0.75
H 1.00 -2.11 0.67
H 1.98 -1.71 -0.74
H 0.00 -1.32 -2.30
H -1.42 -0.47 -1.65
H -0.91 -2.03 -0.98
H 1.61 0.42 -2.00
H 0.28 1.50 -1.59
H 1.71 1.39 -0.54
H -1.50 -1.50 0.90
H -2.16 -0.02 1.55
H -1.05 1.78 2.02
H -0.21 2.31 0.55

22
product, 8 kJ/mol relative to the reactant
C 1.46 -1.26 0.14
C 0.42 -0.36 -0.55
C -0.37 -1.20 -1.54
C 1.13 0.76 -1.31
C -0.51 0.22 0.51
N -1.58 -0.35 0.92
F -3.09 0.85 2.68
C -0.23 1.57 1.14
Cl 1.29 1.57 2.08
H 2.10 -0.69 0.81
H 0.98 -2.05 0.71
H 2.09 -1.72 -0.63
H 0.30 -1.55 -2.33
H -1.18 -0.63 -2.01
H -0.80 -2.10 -1.08
H 1.79 0.32 -2.07
H 0.42 1.40 -1.83
H 1.75 1.37 -0.66
H -1.75 -1.23 0.44
H -2.59 0.34 2.06
H -1.03 1.83 1.82
H -0.12 2.34 0.38

Bond lengths, start to saddle to product (Å; atoms in order): C5-F7 1.44, 2.32, 3.43; N6-H20 1.01, 1.04, 1.67; F7-H20 2.57, 1.74, 0.95